Calculated reaction path (electronic energies, gas phase; machine-learned potential, ±0.4 kcal/mol)

SN1C=C1 → SC1C=N1 ([1,3] shift of a group)

7
reactant, positions in Å
S 0.02 1.64 0.29
N 0.29 -0.11 0.57
C 0.48 -0.80 -0.74
C -0.69 -0.90 -0.23
H 0.50 2.02 1.48
H 1.26 -0.90 -1.47
H -1.72 -1.17 -0.17

7
transition state, 22.6 kcal/mol above the reactant
S 0.15 0.58 1.52
N -0.21 0.73 -0.84
C -0.69 -0.55 -0.60
C 0.57 -0.39 -0.96
H 0.10 1.19 2.73
H -1.60 -1.06 -0.37
H 1.60 -0.67 -1.13

7
product, -40.0 kcal/mol relative to the reactant
S -0.07 0.90 1.49
N -0.11 0.64 -1.30
C -0.34 -0.09 0.02
C 0.71 -0.25 -0.95
H -0.71 0.07 2.32
H -1.19 -0.75 0.06
H 1.64 -0.68 -1.29

Bond lengths, start to saddle to product (Å; atoms in order): S1-N2 1.80, 2.40, 2.81; S1-C3 2.69, 2.55, 1.79